Loss of hydrogen cyanide, calculated (electronic energies, gas phase; products apart; closed-shell steps only; ±0.02 eV)

(barrier, reaction energy; eV)
BCN(N=C)C(=C)N → BC/N=C(\C)N.C#N: 1.82, -0.92
N=C=NCC=N → C#N.C=NC=N: 2.34, 0.65
C=NC1=C(C)CCCC1=S → C#N.CC1=C=C(S)CCC1: 3.14, 2.07
CC=C=NC=N → C#N.CCC#N: 1.17, -0.84
C=NC(C)(O)C#C/C(C)=C/C → C#N.C/C=C(\C)C=C=C(C)O: 1.83, 0.04
C=NC1(O)C=C=COC1=N → C#N.N=c1occcc1O: 1.86, -2.36
C=C[C@@H](N=C)[C@@H](C)F → C#N.C/C=C/C(C)F: 1.99, 0.00
CC=C=NC=N → C#N.CC=C=N: 2.75, 0.35